Calculated barriers (electronic energies, gas phase; machine-learned potential, ±0.6 kcal/mol)

Start: CB[C@@H](N)[C@H](S)SC
→ C[SH+][BH-](C)C(N)C=S: barrier 42 kcal/mol